[R]CN=C=S with methanol (addition): calculated barriers against R (electronic energies, gas phase; relative to separate molecules; lowest routes found; ±0.6 kcal/mol)

R = acetamido: CC(=O)NCN=C=S.CO → COC(=S)NCNC(C)=O

| R | barrier (kcal/mol) | reaction energy (kcal/mol) |
|---|---|---|
| bromo | 30 | -24 |
| chloro | 30 | -24 |
| acetamido | 33 | -26 |
| phenyl | 34 | -21 |
| dimethylamino | 37 | -18 |